Calculated start, saddle point and product (gas phase, no zero-point energy; machine-learned potential, ±3 kJ/mol)

CSC(C)=C=C(C)O → CC#CC(C)=O.CS (loss of methanethiol)

18
reactant, positions in Å
C -2.403 0.641 0.092
S -2.125 -0.922 -0.743
C -0.383 -1.122 -0.513
C 0.142 -2.379 -1.151
C 0.357 -0.254 0.135
C 1.059 0.655 0.768
C 1.710 1.842 0.140
O 1.295 0.623 2.126
H -1.845 1.439 -0.392
H -2.108 0.572 1.136
H -3.469 0.842 0.024
H 1.198 -2.500 -0.929
H 0.010 -2.338 -2.232
H -0.401 -3.249 -0.781
H 2.787 1.805 0.301
H 1.505 1.871 -0.926
H 1.337 2.753 0.606
H 0.875 -0.166 2.482

18
transition state, 178 kJ/mol above the reactant
C -2.031 0.793 -0.296
S -1.657 -0.910 0.161
C 0.224 -1.132 -0.589
C 0.201 -2.206 -1.613
C 1.116 -0.409 0.005
C 0.932 0.456 1.108
C 1.643 1.772 1.163
O 0.195 0.109 2.075
H -2.426 0.803 -1.308
H -1.114 1.378 -0.247
H -2.764 1.194 0.396
H 1.221 -2.410 -1.932
H -0.385 -1.906 -2.483
H -0.242 -3.119 -1.214
H 2.605 1.631 1.658
H 1.844 2.136 0.156
H 1.064 2.493 1.735
H -0.885 -0.556 1.367

18
product, 45 kJ/mol relative to the reactant
C -2.675 0.253 -0.267
S -2.584 -1.426 0.401
C 0.919 -0.903 -0.735
C 0.872 -1.935 -1.759
C 0.911 -0.055 0.125
C 0.817 0.927 1.190
C 1.948 1.906 1.307
O -0.146 0.937 1.930
H -3.456 0.249 -1.023
H -1.732 0.533 -0.725
H -2.934 0.962 0.514
H 1.874 -2.230 -2.066
H 0.340 -1.562 -2.633
H 0.340 -2.806 -1.385
H 2.893 1.369 1.387
H 1.995 2.511 0.401
H 1.796 2.541 2.172
H -1.637 -1.157 1.307

Bond lengths, start to saddle to product (Å; atoms in order): S2–C3 1.77, 2.04, 3.72; O8–H18 0.96, 1.45, 2.65; S2–H18 4.47, 1.48, 1.34


NOC/C=C(\N)C#CCl → C=CC(=N)C#CCl.NO

16
reactant, positions in Å
N 2.851 -1.297 -0.251
O 1.647 -0.733 0.290
C 1.316 0.420 -0.495
C 0.063 1.022 0.045
C -1.091 0.330 0.094
N -1.207 -0.987 -0.354
C -2.298 0.937 0.567
C -3.335 1.412 0.962
Cl -4.727 2.083 1.496
H 2.614 -2.267 -0.430
H 3.488 -1.308 0.540
H 1.185 0.102 -1.535
H 2.142 1.130 -0.457
H 0.068 2.042 0.396
H -2.021 -1.465 -0.009
H -0.361 -1.518 -0.211

16
transition state, 163 kJ/mol above the reactant
N 2.208 -1.799 -0.585
O 1.551 -1.044 0.442
C 1.292 0.743 -0.372
C 0.160 1.289 0.211
C -0.995 0.486 0.153
N -0.830 -0.784 -0.168
C -2.288 0.999 0.500
C -3.382 1.427 0.782
Cl -4.858 2.009 1.163
H 1.948 -2.765 -0.406
H 3.191 -1.739 -0.341
H 1.197 0.182 -1.293
H 2.259 1.192 -0.193
H 0.185 2.162 0.842
H -1.667 -1.346 -0.196
H 0.360 -1.108 0.110

16
product, 32 kJ/mol relative to the reactant
N 2.165 -2.165 -0.723
O 1.386 -2.516 0.429
C 1.283 1.161 -0.421
C 0.124 1.553 0.113
C -0.991 0.625 0.375
N -0.809 -0.644 0.454
C -2.291 1.226 0.533
C -3.377 1.739 0.661
Cl -4.851 2.416 0.835
H 2.084 -2.968 -1.338
H 3.121 -2.182 -0.383
H 1.469 0.130 -0.696
H 2.067 1.883 -0.597
H -0.059 2.592 0.349
H -1.692 -1.123 0.614
H 0.700 -1.827 0.442

Changing bonds at start, saddle and product (Å; atoms numbered as listed): O2–C3 1.43, 1.98, 3.78; N6–H16 1.01, 1.26, 1.92; O2–H16 2.21, 1.24, 0.97


CN(C)CSC#CF → CN1CC2[C-](F)[S+]2C1

16
reactant, positions in Å
C -0.413 1.072 0.707
N -1.025 0.302 -0.359
C -0.957 0.996 -1.632
C -0.569 -1.041 -0.428
S 1.242 -1.315 -0.824
C 1.896 -1.272 0.732
C 2.388 -1.264 1.830
F 2.913 -1.245 2.999
H -0.940 2.019 0.807
H -0.493 0.525 1.646
H 0.648 1.278 0.517
H -1.432 1.970 -1.530
H 0.076 1.144 -1.970
H -1.496 0.426 -2.388
H -1.081 -1.565 -1.233
H -0.736 -1.556 0.514

16
transition state, 189 kJ/mol above the reactant
C -0.544 0.863 0.765
N -0.948 0.269 -0.371
C -0.847 1.021 -1.613
C -0.701 -1.152 -0.471
S 1.088 -1.451 -0.732
C 1.630 -0.656 0.710
C 2.354 -1.157 1.714
F 2.573 -0.377 2.785
H -0.504 1.942 0.783
H -0.662 0.317 1.686
H 1.312 0.434 0.781
H -1.133 2.051 -1.426
H 0.173 0.983 -2.000
H -1.525 0.589 -2.346
H -1.230 -1.564 -1.326
H -1.018 -1.637 0.449

16
product, 6 kJ/mol relative to the reactant
C -0.318 0.585 0.883
N -1.084 0.040 -0.229
C -1.064 0.912 -1.399
C -0.536 -1.250 -0.491
S 1.317 -1.043 -0.552
C 1.186 0.243 0.741
C 1.628 -0.883 1.600
F 2.972 -0.797 1.735
H -0.468 1.659 0.945
H -0.661 0.120 1.807
H 1.873 1.067 0.559
H -1.512 1.866 -1.133
H -0.050 1.091 -1.778
H -1.659 0.461 -2.190
H -0.868 -1.663 -1.440
H -0.735 -1.933 0.331

Changing bonds at start, saddle and product (Å; atoms numbered as listed): C1–H11 1.10, 1.91, 2.27; C1–C6 3.29, 2.65, 1.55; S5–C7 2.89, 2.77, 2.18; C6–H11 2.85, 1.14, 1.09